O=C(F)CCl with 5 partners: lowest calculated barriers found (gas phase, no zero-point energy; reactants and products apart; ±0.5 kcal/mol)

| partner | products | barrier (kcal/mol) | reaction energy (kcal/mol) |
|---|---|---|---|
| borane | BF.O=CCCl | 10.3 | -37.2 |
| N,N-dimethylvinylamine | CN(C)C(F)CC(=O)CCl | 14.9 | -15.9 |
| hydroxyborane | OBOC(F)CCl | 19.2 | -45.8 |
| isoprene | CC1=CCOC(F)(CCl)C1 | 26.9 | -20.5 |
| silane | F[SiH3].O=CCCl | 36.4 | -32.4 |